Computed reactions, easiest found (electronic energies, gas phase; products apart; machine-learned potential)

From C/C(=C/O)CCC(C)(S)S
- CC(=S)CC/C(C)=C\O.S: barrier 48 ± 1 kcal/mol, ΔE +16 ± 1 kcal/mol  (loss of hydrogen sulfide)
- C[C@@H]1CC[C@](C)(S)S[C@@H]1O: barrier 54 ± 2 kcal/mol, ΔE -20 ± 1 kcal/mol
- C[C@@]1(CO)CC[C@](C)(S)S1: barrier 55 ± 1 kcal/mol, ΔE -18 ± 1 kcal/mol
- C=C(C)C=O.CC(C)(S)S: barrier 69 ± 1 kcal/mol, ΔE +12 ± 1 kcal/mol
- CC(C=O)CCC(C)(S)S: barrier 72 ± 1 kcal/mol, ΔE -6 ± 1 kcal/mol
- CC(=S)S.CC/C(C)=C\O: barrier 77 ± 1 kcal/mol, ΔE +15 ± 1 kcal/mol